Computed reactions, easiest found (gas phase, electronic energies; relative to separate molecules; products apart, ions in contact; closed-shell steps only)

# CC(Cl)(CCS)[SiH2]O

| product | reaction energy (kcal/mol) | barrier (kcal/mol) | kind |
|---|---|---|---|
| C[C@H](CCS)[Si@H](O)Cl | -40.8 ± 0.6 | 43.5 ± 0.6 |  |
| C/C(=C/CS)[SiH2]O.Cl | +16.9 ± 0.6 | 44.9 ± 0.6 | loss of hydrogen chloride |
| C=C(CCS)[SiH2]O.Cl | +17.6 ± 0.6 | 45.0 ± 0.6 | loss of hydrogen chloride |
| C/C(=C\CS)[SiH2]O.Cl | +17.2 ± 0.6 | 46.6 ± 0.6 | loss of hydrogen chloride |
| O[SiH2]C(CCl)CCS | +2.1 ± 0.6 | 71.2 ± 0.6 |  |
| C=CC(C)(Cl)[SiH2]O.S | +20.0 ± 0.6 | 73.4 ± 0.6 | loss of hydrogen sulfide |
| C=S.CC(C)(Cl)[SiH2]O | +25.0 ± 0.6 | 83.2 ± 0.6 |  |


# OC1=COC1F.[C]1COC=N1

| product | reaction energy (kcal/mol) | barrier (kcal/mol) | kind |
|---|---|---|---|
| C1=[N+]=COC1.[O-]C1=COC1F | -30.5 ± 2.2 | -5.3 ± 0.8 | hydrogen transfer between molecules |
| O=C[C@]1(O)[C@@H](F)[C@@]12COC=N2 | -92.3 ± 0.8 | 17.9 ± 0.8 |  |


# C=NC1SC1=O.C[C@H]1NO[C@H]1Cl

| product | reaction energy (kcal/mol) | barrier (kcal/mol) | kind |
|---|---|---|---|
| C=N[C@@H]1S[C@H](Cl)ON[C@H](C)C1=O | -35.4 ± 0.8 | 70.6 ± 0.8 |  |


# N#CSC1CO1.N[C@]12C[C@H]1N2

| product | reaction energy (kcal/mol) | barrier (kcal/mol) | kind |
|---|---|---|---|
| N=C(S[C@@H]1CO1)N1[C@@H]2C[C@@]21N | -15.0 ± 0.8 | 48.2 ± 0.9 | addition |
| N=C(N[C@]12C[C@H]1N2)S[C@@H]1CO1 | -17.1 ± 0.8 | 57.2 ± 0.8 | addition |


# C[SiH](O)CC#N

| product | reaction energy (kcal/mol) | barrier (kcal/mol) | kind |
|---|---|---|---|
| C=C=N[SiH](C)O | +10.1 ± 0.4 | 48.5 ± 0.5 | [1,3] shift of a group |
| C.N#CC[SiH]=O | +47.2 ± 0.4 | 69.9 ± 0.4 | loss of methane |
| C/[Si](O)=C\C#N.[H][H] | +53.0 ± 0.4 | 75.9 ± 0.4 | loss of hydrogen |
| C[SiH](O)C=C=N | +21.7 ± 0.4 | 88.3 ± 0.4 |  |
| [C-]#[N+][Si](C)(C)O | -13.1 ± 0.4 | 91.2 ± 0.5 |  |


# C#CC(=C=O)/C=N\OC

| product | reaction energy (kcal/mol) | barrier (kcal/mol) | kind |
|---|---|---|---|
| C#CC1(C)C=NOC1=O | -29.7 ± 0.6 | 44.9 ± 0.7 |  |


# CC(F)(S)CF.OC(S)C#CP

| product | reaction energy (kcal/mol) | barrier (kcal/mol) | kind |
|---|---|---|---|
| C[C@](F)(CF)S/C(=C/P)[C@@H](O)S | -33.4 ± 0.8 | 51.5 ± 0.8 | addition |


# CC(OS(C)(=O)=O)[N+](=O)[O-]

| product | reaction energy (kcal/mol) | barrier (kcal/mol) | kind |
|---|---|---|---|
| C=COS(C)(=O)=O.O=NO | +22.5 ± 0.7 | 46.8 ± 0.7 |  |
| CC(ON=O)OS(C)(=O)=O | -1.9 ± 0.7 | 55.2 ± 0.7 | [1,2] shift of a group |
| C/C(OS(C)(=O)=O)=[N+](/[O-])O | +15.2 ± 0.7 | 68.0 ± 0.7 | [1,3] hydrogen shift |
| CC=O.CON=O.O=S=O | +22.2 ± 0.7 | 88.6 ± 0.7 |  |


# C=C(CC)NC1CN1CCl

| product | reaction energy (kcal/mol) | barrier (kcal/mol) | kind |
|---|---|---|---|
| C=NCC(Cl)NC(=C)CC | -15.4 ± 0.7 | 22.9 ± 0.7 |  |
| C=CN(CCl)CC(=N)CC | -16.5 ± 0.7 | 58.6 ± 0.7 |  |
| CC/C(C)=N\C1CN1CCl | -0.3 ± 0.7 | 67.2 ± 0.7 | [1,3] hydrogen shift |
| C=C([CH-]C)[NH2+]C1CN1CCl | +62.1 ± 0.7 | 78.0 ± 0.7 | [1,3] hydrogen shift |


# C=C1OCC(C)/C1=C/C

| product | reaction energy (kcal/mol) | barrier (kcal/mol) | kind |
|---|---|---|---|
| C=CC1=C(C)OCC1C | -4.4 ± 0.4 | 36.9 ± 0.5 | [1,5] hydrogen shift |
| C[C@H]1CC2=C1[C@H](C)CO2 | +25.9 ± 0.4 | 60.5 ± 0.4 | ring closure (ring of 4) |
| C#C/C(=C\C)C(C)CO | +24.3 ± 0.4 | 83.6 ± 0.4 |  |
| C=C[C@]12C[C@H]1OC[C@@H]2C | +16.6 ± 0.4 | 83.7 ± 2.0 |  |
| C=C=C(CC)C(C)C=O | +16.3 ± 0.4 | 92.7 ± 0.4 |  |


# CCCOCN.C[SiH2]C#CF

| product | reaction energy (kcal/mol) | barrier (kcal/mol) | kind |
|---|---|---|---|
| C[SiH2]/C(F)=C/C(C)COCN | -43.9 ± 0.8 | 60.8 ± 0.8 |  |


# CC#CC(C)SOO

| product | reaction energy (kcal/mol) | barrier (kcal/mol) | kind |
|---|---|---|---|
| CC#CC(C)[S+]=O.[OH-] | +6.8 ± 2.1 | 9.4 ± 2.1 | dissociation |